Computed reactions, easiest found (electronic energies, gas phase; reactants and products apart; closed-shell steps only)

reaction, reaction energy, barrier (eV)
C=C1C[C@H](C)[C@]2(O)O[C@]12F -> C=C1C[C@H](C)C(=O)[C@@]1(O)F | -0.84 ± 0.03 | 1.08 ± 0.03
C=C1C[C@H](C)[C@]2(O)O[C@]12F -> C=C1CC(C)C(=O)C1=O.F | -0.39 ± 0.03 | 1.34 ± 0.03
C=C1C[C@H](C)[C@]2(O)O[C@]12F -> C=C1C[C@H](C)C(=O)[C@]1(O)F | -0.85 ± 0.03 | 2.27 ± 0.03
C=C1C[C@H](C)[C@]2(O)O[C@]12F -> CC1=C(F)OC(=O)C(C)C1 | -1.19 ± 0.03 | 2.62 ± 0.03
C=C1C[C@H](C)[C@]2(O)O[C@]12F -> C=C[C@]1(O)O[C@]1(F)C(=C)C | 0.60 ± 0.03 | 3.13 ± 0.03
C=C1C[C@H](C)[C@]2(O)O[C@]12F -> CC1=C(O)OC(F)=C(C)C1 | -0.44 ± 0.03 | 3.37 ± 0.03
C=C1C[C@H](C)[C@]2(O)O[C@]12F -> C=C(CCC)C1(F)OC1=O | 0.39 ± 0.03 | 3.83 ± 0.03
ClC1=N[C@H]2C=CNC[C@H]2O1 -> O=C(Cl)/N=C1/C=CNCC1 | -0.60 ± 0.03 | 2.59 ± 0.03
ClC1=N[C@H]2C=CNC[C@H]2O1 -> ClC1=NC2C=C[NH2+]C[C-]2O1 | 3.28 ± 0.03 | 3.38 ± 0.03
ClC1=N[C@H]2C=CNC[C@H]2O1 -> O=C1CNC=CC1/N=C/Cl | 0.49 ± 0.03 | 4.34 ± 0.03
C=CC1=NOC1(C)C(=O)Br -> C=C/C(N=O)=C(\C)C(=O)Br | 0.38 ± 0.03 | 1.66 ± 0.03
C=CC1=NOC1(C)C(=O)Br -> C=C/C(N=O)=C(/C)C(=O)Br | 0.43 ± 0.03 | 1.80 ± 0.09
C=CC1=NOC1(C)C(=O)Br -> C=C(ON=C=CC)C(=O)Br | 0.73 ± 0.03 | 2.75 ± 0.03
C=NC(C)=O.O=C1CCNN1 -> C=NC(C)(O)OC1=NNCC1 | 0.02 ± 0.03 | 0.72 ± 0.03
C=NC(C)=O.O=C1CCNN1 -> C.C=NC(=O)N1CCC(=O)N1 | -0.49 ± 0.03 | 2.97 ± 0.03